Isomers, calculated energies in eV (gas phase, no zero-point energy; best shapes found; machine-learned potential, ±0.03 eV)

C#C/C=C1/O[C@@H]2OCN[C@H]12  0.00
C#CC=C=CNCOC=O  0.25
C#CC=C=CC(O)OC=N  0.37
C#CC#C[C@H]1NCO[C@H]1O  0.42
C#C/C=C1\[C@@H]2[C@H](O)OCN12  0.69
C#CC#CC(C=O)NCO  0.71